Lowest calculated barriers found (electronic energies, gas phase; products apart)

Reactant: [C-]#[N+]COc1ccccc1
Product: N#CCOc1ccccc1
Barrier: 37.1 ± 0.7 kcal/mol
Reaction energy: -19.3 ± 0.7 kcal/mol

Reactant: [C-]#[N+]COc1ccccc1
Product: C1=NCOc2ccccc21
Barrier: 68.7 ± 0.7 kcal/mol
Reaction energy: -27.0 ± 0.7 kcal/mol

Reactant: [C-]#[N+]COc1ccccc1
Product: C=N[C]Oc1ccccc1
Barrier: 73.2 ± 0.7 kcal/mol
Reaction energy: 25.7 ± 0.7 kcal/mol

Reactant: [C-]#[N+]COc1ccccc1
Product: C=O.N#Cc1ccccc1
Barrier: 75.6 ± 2.1 kcal/mol
Reaction energy: -11.7 ± 0.7 kcal/mol